Calculated relative energies of isomers, kcal/mol (electronic energies, gas phase; best shapes found; machine-learned potential, ±0.6 kcal/mol)

isomer,energy
CC1(C#N)C[SiH2]CC1=O,0.0
C/C(C#N)=C1/C[SiH2]CO1,18.5
CC(=C=N)C1=C[SiH2]CO1,39.9
CC(=C=C[SiH2]CO)C#N,44.2